Computed activation energies (gas phase, electronic energies; relative to separate molecules; closed-shell steps only; from a machine-learned potential)

From C=C(N)C(CC)(CN)CS
  C=C(N)C(CC)CN.C=S   barrier 320 ± 3 kJ/mol
  [CH-]=C([NH3+])C(CC)(CN)CS   barrier 327 ± 3 kJ/mol
  C=C(N)C(CC)CS.C=N   barrier 431 ± 3 kJ/mol
  CC[C@@]1(CS)CNC[C@H]1N   barrier 436 ± 3 kJ/mol

---

From OCC#C[C-]1[S+]2OC12O
  [O-]/C(O)=C1/C2=C(CO)[S+]21   barrier 185 ± 9 kJ/mol
  O=C=C(C#CCO)SO   barrier 249 ± 3 kJ/mol

---

From CC[C@@H](N)[C@@H](C)[C@@](C)(O)F
  CC[C@@H](N)[C@@H](C)C(C)=O.F   barrier 186 ± 3 kJ/mol
  C=C(O)[C@H](C)[C@H](N)CC.F   barrier 243 ± 3 kJ/mol
  CC/C=C(\C)C(C)(O)F.N   barrier 295 ± 3 kJ/mol
  C/C=C/[C@@H](C)[C@@](C)(O)F.N   barrier 348 ± 3 kJ/mol
  CCC(N)/C(C)=C(\C)F.O   barrier 351 ± 3 kJ/mol
  C.CC[C@@H](N)[C@@H](C)C(=O)F   barrier 387 ± 3 kJ/mol
  CCC(C)(O)F.CCC=N   barrier 441 ± 3 kJ/mol

---

From C[C@@H]1OCCC=C[C@@]12CS2
  C=[S+][C-]1C=CCCOC1C   barrier 209 ± 9 kJ/mol
  CC1OCC=CC=C1CS   barrier 222 ± 3 kJ/mol
  C=C/C=C\[C@]1([C@H](C)O)CS1   barrier 292 ± 3 kJ/mol
  CSC1=CC=CCOC1C   barrier 301 ± 3 kJ/mol
  CC1CC(=S)/C=C\CCO1   barrier 308 ± 9 kJ/mol

---

From Cl/C=C\CBr
  C=CC(Cl)Br   barrier 206 ± 9 kJ/mol
  Cl[C@@H]1C[C@@H]1Br   barrier 252 ± 9 kJ/mol
  ClC[C-]1C[Br+]1   barrier 310 ± 1 kJ/mol
  C=C(Cl)CBr   barrier 407 ± 2 kJ/mol

---

From C=N[Si](C)(C)Cl.COC(O)CP
  COC(O)CPCN[Si](C)(C)Cl   barrier 153 ± 4 kJ/mol
  C=N[Si](C)(Cl)CC.OC(O)CP   barrier 421 ± 4 kJ/mol